Computed reactions, easiest found (gas phase, no zero-point energy; relative to the pair in contact; products in contact; closed-shell steps only; machine-learned potential, ±0.03 eV)

{
  "reactant": "NCC1CS1.O=N[O-]",
  "reactions_ev": [
    {
      "product": "NCC(C[S-])ON=O",
      "barrier": 0.78,
      "reaction_energy": 0.09
    },
    {
      "product": "N/C=C/C[S-].O=NO",
      "barrier": 1.34,
      "reaction_energy": 0.81
    }
  ]
}

{
  "reactant": "C1CC(C2CS2)C1.O=N[O-]",
  "reactions_ev": [
    {
      "product": "O=NOC(C[S-])C1CCC1",
      "barrier": 0.72,
      "reaction_energy": 0.11
    },
    {
      "product": "O=NO.[S-]CC=C1CCC1",
      "barrier": 1.19,
      "reaction_energy": 0.78
    },
    {
      "product": "[CH2-]C[C@@H](CON=O)[C@@H]1CS1",
      "barrier": 2.98,
      "reaction_energy": 2.4
    }
  ]
}

{
  "reactant": "CC(=O)NC1CS1.O=N[O-]",
  "reactions_ev": [
    {
      "product": "CC(=O)NC(C[S-])ON=O",
      "barrier": 1.05,
      "reaction_energy": 0.21
    },
    {
      "product": "[CH2-]SC(NC(C)=O)ON=O",
      "barrier": 2.82,
      "reaction_energy": 2.4
    },
    {
      "product": "CSC(/N=C(/C)[O-])ON=O",
      "barrier": 2.9,
      "reaction_energy": 0.81
    }
  ]
}

{
  "reactant": "C[C+](C)C.FC(F)C1CS1",
  "reactions_ev": [
    {
      "product": "CSCC([C+](C)C)C(F)F",
      "barrier": 2.93,
      "reaction_energy": -0.16
    }
  ]
}